Calculated reactions, lowest barriers found (electronic energies, gas phase; products apart; closed-shell steps only; from a machine-learned potential)

CP(C)(=O)CCCCC1CC1
1. C=P(C)(O)CCCCC1CC1; energy change 153 ± 3 kJ/mol   barrier 241 ± 3 kJ/mol  ([1,3] hydrogen shift)
2. CP(C)(O)=CCCCC1CC1; energy change 162 ± 3 kJ/mol   barrier 251 ± 3 kJ/mol  ([1,3] hydrogen shift)
3. CP1(C)(O)CC1CCC1CC1; energy change 258 ± 3 kJ/mol   barrier 294 ± 3 kJ/mol
4. C/C=C/CCCCP(C)(C)=O; energy change -32 ± 3 kJ/mol   barrier 297 ± 9 kJ/mol
5. C=C(C)CCCCP(C)(C)=O; energy change -36 ± 3 kJ/mol   barrier 297 ± 9 kJ/mol
6. C=CCCCCCP(C)(C)=O; energy change -23 ± 3 kJ/mol   barrier 298 ± 9 kJ/mol
7. C=CCC1CC1.C=P(C)(C)O; energy change 247 ± 3 kJ/mol   barrier 351 ± 3 kJ/mol

* * *

NCCCCCO[N+](=O)[O-]
1. NCCCCC=O.O=NO; energy change -78 ± 3 kJ/mol   barrier 194 ± 3 kJ/mol
2. C=CCCCN.O=[N+]([O-])O; energy change 73 ± 3 kJ/mol   barrier 211 ± 3 kJ/mol

* * *

COP(=O)(OC)OCCCCS
1. C=CCCS.COP(=O)(O)OC; energy change 60 ± 4 kJ/mol   barrier 207 ± 4 kJ/mol
2. COP1(O)(OC)OCCC1CS; energy change 122 ± 4 kJ/mol   barrier 285 ± 4 kJ/mol
3. C=S.CCCOP(=O)(OC)OC; energy change 110 ± 4 kJ/mol   barrier 362 ± 4 kJ/mol

* * *

CN(C)CCCCC(=O)N=[N+]=[N-]
1. CN(C)CCCCN=C=O.N#N; energy change -219 ± 4 kJ/mol   barrier 117 ± 4 kJ/mol  (loss of nitrogen)
2. CN(C)CCCC=C=O.[N-]=[N+]=N; energy change 149 ± 4 kJ/mol   barrier 246 ± 4 kJ/mol
3. CN(C)CCCC/N=N\N=C=O; energy change 73 ± 4 kJ/mol   barrier 317 ± 4 kJ/mol  ([1,4] shift of a group)

* * *

CCCCOP(=O)(OC)OC
1. C=CCC.COP(=O)(O)OC; energy change 62 ± 3 kJ/mol   barrier 260 ± 3 kJ/mol
2. CCCCOP1(O)(OC)CO1; energy change 199 ± 3 kJ/mol   barrier 284 ± 3 kJ/mol
3. COP1(O)(OC)OCCC1C; energy change 133 ± 3 kJ/mol   barrier 300 ± 3 kJ/mol
4. CCC(C)COP(=O)(O)OC; energy change -50 ± 3 kJ/mol   barrier 375 ± 3 kJ/mol
5. CCCC=O.CO[PH](=O)OC; energy change 169 ± 3 kJ/mol   barrier 398 ± 3 kJ/mol
6. CO[PH]1(OC)OCCC(C)O1; energy change 190 ± 3 kJ/mol   barrier 480 ± 4 kJ/mol

* * *

COP(=O)(CCCCF)OC
1. C=CCCP(=O)(OC)OC.F; energy change 55 ± 3 kJ/mol   barrier 272 ± 3 kJ/mol  (loss of hydrogen fluoride)
2. COP(O)(=CCCCF)OC; energy change 184 ± 3 kJ/mol   barrier 284 ± 3 kJ/mol
3. COP1(F)(OC)CCCCO1; energy change 32 ± 3 kJ/mol   barrier 292 ± 3 kJ/mol
4. COP1(O)(OC)CCCC1F; energy change 141 ± 3 kJ/mol   barrier 295 ± 3 kJ/mol
5. COP1(O)(OC)CC1CCF; energy change 259 ± 3 kJ/mol   barrier 323 ± 3 kJ/mol
6. C=CCF.C=P(O)(OC)OC; energy change 279 ± 3 kJ/mol   barrier 345 ± 3 kJ/mol
7. C.C=CCCF.COP(=O)=O; energy change 175 ± 3 kJ/mol   barrier 381 ± 3 kJ/mol

* * *

O=CCCCCP(=O)(O)O
1. O=P(O)(O)CCC/C=C\O; energy change 26 ± 3 kJ/mol   barrier 121 ± 3 kJ/mol
2. O=CCCCCP(=O)([O-])[OH2+]; energy change 126 ± 3 kJ/mol   barrier 192 ± 3 kJ/mol  ([1,3] hydrogen shift)
3. O=CCC1CCP1(O)(O)O; energy change 186 ± 3 kJ/mol   barrier 288 ± 3 kJ/mol
4. CCCCC=O.O=P(=O)O; energy change 191 ± 3 kJ/mol   barrier 301 ± 3 kJ/mol
5. O=COP1(O)(O)CCCC1; energy change 126 ± 3 kJ/mol   barrier 303 ± 3 kJ/mol
6. O=CCCCC=P(O)(O)O; energy change 196 ± 3 kJ/mol   barrier 304 ± 3 kJ/mol  ([1,3] hydrogen shift)

* * *

COP(=O)(OC)OCCCCOC(C)=O
1. C=CCCOP(=O)(OC)OC.CC(=O)O; energy change 69 ± 4 kJ/mol   barrier 238 ± 4 kJ/mol  (loss of acetic acid)
2. C=C(O)OCCCCOP(=O)(OC)OC; energy change 117 ± 4 kJ/mol   barrier 314 ± 4 kJ/mol  ([1,3] hydrogen shift)
3. C=C=O.COP(=O)(OC)OCCCCO; energy change 176 ± 4 kJ/mol   barrier 330 ± 4 kJ/mol  (loss of ketene)
4. CC(=O)OCCCC=O.CO[PH](=O)OC; energy change 173 ± 4 kJ/mol   barrier 421 ± 4 kJ/mol